Calculated reactions (gas phase, electronic energies; products apart; ±0.6 kcal/mol)

reactant: C=NC(/C(C)=C\[CH3:2])=[O:1]
product: C=N/C(=C(\C)C=[CH2:2])[OH:1]
bonds: broken C2–H3; formed O1–H3
barrier: 35.5 kcal/mol
reaction energy: 10.2 kcal/mol

reactant: C/C=[C:3](\[C:2](=O)N=[CH2:1])[CH3:4]
product: CC=[C:3]=[CH2:4].O=[C:2]=N[CH3:1]
bonds: broken C2–C3, C4–H5; formed C1–H5
barrier: 62.1 kcal/mol
reaction energy: 22.9 kcal/mol